Loss of ketene: 6 computed examples (electronic energies, gas phase; products apart; closed-shell steps only; machine-learned potential)

barrier, reaction energy in kcal/mol
C#CO[C@]1(C)C[C@@]1(N)Br>>C=C1CC1(N)Br.C=C=O  42.5 ± 0.6  -5.3 ± 0.6
CC(=O)C(=O)C#CCl>>C=C=O.O=C=C=CCl  62.4 ± 0.6  +18.8 ± 0.6
C#CO[C@]1(C)C[C@@]1(N)Br>>C=C=O.CC1=CC1(N)Br  41.5 ± 0.6  -1.4 ± 0.6
CC(=O)C(C)(C)C(Br)CO>>C=C=O.CC(C)C(Br)CO  95.5 ± 0.7  +28.0 ± 0.7
CCCC(CO)C(C)=O>>C=C=O.CCCCCO  93.3 ± 0.4  +30.7 ± 0.4
C#COC(O)C(=C)C>>C=C(C)C=O.C=C=O  16.2 ± 0.3  -25.0 ± 0.3